Easiest reactions found, calculated (gas phase, electronic energies; products apart; closed-shell steps only)

Reactions of COCN(N)CC=O
  C=CO.COCN=N   activation energy 211 ± 2 kJ/mol   reaction energy 96 ± 2 kJ/mol
  COC/N=C/C=O.N   activation energy 227 ± 2 kJ/mol   reaction energy -47 ± 2 kJ/mol
  COCN(N)/C=C\O   activation energy 229 ± 2 kJ/mol   reaction energy 9 ± 2 kJ/mol
  COCN(N)/C=C/O   activation energy 300 ± 2 kJ/mol   reaction energy 33 ± 2 kJ/mol
Reactions of CN1CCN(O)C(=O)S1
  C=NCCN(O)C(O)=S   activation energy 260 ± 3 kJ/mol   reaction energy 6 ± 3 kJ/mol
  C/N=C/CN(O)C(O)=S   activation energy 285 ± 3 kJ/mol   reaction energy -2 ± 3 kJ/mol
  C=CN(C)S/C(O)=N/O   activation energy 289 ± 3 kJ/mol   reaction energy 65 ± 3 kJ/mol
  C=CN(O)C(=O)SNC   activation energy 289 ± 3 kJ/mol   reaction energy 26 ± 3 kJ/mol
  CN1CC=NC(=O)S1.O   activation energy 290 ± 3 kJ/mol   reaction energy -80 ± 3 kJ/mol
Reactions of C/C=N/C=C1\CC1(C)C=O
  C/C(C=O)=C1\C=NC(C)C1   activation energy 137 ± 3 kJ/mol   reaction energy -153 ± 3 kJ/mol
  C/C(C=O)=C1/C=NC(C)C1   activation energy 156 ± 9 kJ/mol   reaction energy -154 ± 3 kJ/mol
Reactions of CC/C(CC=O)=C(\Cl)OC
  CC[C@H]1C=CO[C@]1(Cl)OC   activation energy 267 ± 3 kJ/mol   reaction energy -32 ± 3 kJ/mol
  CCC(/C=C/O)=C(\Cl)OC   activation energy 286 ± 3 kJ/mol   reaction energy 21 ± 3 kJ/mol
  C/C=C1\CCOC1(Cl)OC   activation energy 306 ± 3 kJ/mol   reaction energy -35 ± 3 kJ/mol
  CO/C(Cl)=C1/CCC(O)C1   activation energy 334 ± 3 kJ/mol   reaction energy -29 ± 3 kJ/mol
Reactions of CC#CCC#CO
  C/C=C1\CC1=C=O   activation energy 160 ± 1 kJ/mol   reaction energy -81 ± 1 kJ/mol
  C=C=C1C/C1=C\O   activation energy 214 ± 1 kJ/mol   reaction energy 9 ± 1 kJ/mol
  CC#CCC=C=O   activation energy 257 ± 1 kJ/mol   reaction energy -131 ± 1 kJ/mol
  C#CC.C=C=C=O   activation energy 279 ± 1 kJ/mol   reaction energy 44 ± 2 kJ/mol
Reactions of O=C(O)/C(F)=C(\O)Cl
  O=C(Cl)C(F)=C(O)O   activation energy 25 ± 2 kJ/mol   reaction energy 13 ± 2 kJ/mol
  Cl.O=C=C(F)C(=O)O   activation energy 258 ± 2 kJ/mol   reaction energy 98 ± 2 kJ/mol
  O=C(O)C(F)C(=O)Cl   activation energy 298 ± 2 kJ/mol   reaction energy -26 ± 2 kJ/mol